Calculated barriers (gas phase, no zero-point energy; relative to separate molecules; ±0.7 kcal/mol)

product, barrier (kcal/mol)

Reactions of C/N=C(/C(N)=O)C(C)N
C/[NH+]=C(/C(=N)[O-])C(C)N	30.7


Reactions of NC1COOS1.S=C1CP1
[S-][C@@]1([NH2+][C@@H]2COOS2)CP1	6.3